Calculated reactions and barriers (gas phase, no zero-point energy; relative to separate molecules; from a machine-learned potential, ±3 kJ/mol)

reactant: C/[N:1]=[N:2]/CS.C1NC(=[CH2:4])C1=[CH2:3]
product: C[N:1]1[N:2](CS)[CH2:3]C2=C(NC2)[CH2:4]1
bonds: formed N1-C4, N2-C3
barrier: 97 kJ/mol
reaction energy: -54 kJ/mol

reactant: C/N=[N:1]/CS.C=C1CNC1=[CH2:2]
product: C=C1C[NH+]=C1[CH2:2][N:1](CS)[N-]C
bonds: formed N1-C2
barrier: 98 kJ/mol
reaction energy: 89 kJ/mol

reactant: C/[N:1]=[N:2]/CS.C1NC(=[CH2:4])C1=[CH2:3]
product: C[N:1]1[N:2](CS)[CH2:4]C2=C(CN2)[CH2:3]1
bonds: formed N1-C3, N2-C4
barrier: 107 kJ/mol
reaction energy: -53 kJ/mol

reactant: C=C1NC[C:4]1=[CH2:3].SC/[N:2]=N/[CH3:1]
product: C=C1NC[C:4]1([N:2](CS)N=[CH2:1])[CH3:3]
bonds: broken C1-H5; formed N2-C4, H5-C3
barrier: 169 kJ/mol
reaction energy: -91 kJ/mol